Computed reactions, easiest found (gas phase, electronic energies; reactants and products apart; closed-shell steps only)

From C=C(C)CSCCCl

| product | barrier (kJ/mol) | reaction energy (kJ/mol) | kind |
|---|---|---|---|
| C=C(C)C.S=CCCl | 175 ± 2 | +97 ± 2 |  |
| C=CSCC(=C)C.Cl | 262 ± 2 | +74 ± 2 | loss of hydrogen chloride |
| C=C(C)CS.C=CCl | 335 ± 2 | +102 ± 2 |  |
| CC1(C)CSCC1Cl | 367 ± 2 | -90 ± 2 |  |

From C=C1CC(O)N1

| product | barrier (kJ/mol) | reaction energy (kJ/mol) | kind |
|---|---|---|---|
| C=C(N)CC=O | 187 ± 2 | -56 ± 2 |  |
| CC(=N)CC=O | 187 ± 2 | -67 ± 2 |  |
| N=C1CC(O)C1 | 217 ± 9 | -5 ± 2 | [1,3] shift of a group |
| C=C1CC=N1.O | 266 ± 2 | +82 ± 2 | loss of water |
| C=C1C=CN1.O | 294 ± 2 | +114 ± 2 | loss of water |

From C=C[C@@](C)(N)[C@H](N)CC

| product | barrier (kJ/mol) | reaction energy (kJ/mol) | kind |
|---|---|---|---|
| C/C=C(/C)N.CCC=N | 214 ± 3 | +51 ± 3 |  |
| C=CC(C)(N)/C=C/C.N | 323 ± 3 | +63 ± 3 | loss of ammonia |
| C=C.CCC(N)C(C)=N | 428 ± 3 | +73 ± 3 | loss of ethylene |

From CSCc1ccccc1

| product | barrier (kJ/mol) | reaction energy (kJ/mol) | kind |
|---|---|---|---|
| C=C1C=CC=CC1.C=S | 259 ± 3 | +244 ± 3 |  |
| C1=CC2CSCC2=CC1 | 370 ± 9 | +70 ± 3 |  |
| CSC=C1C=CCC=C1 | 414 ± 3 | +108 ± 3 | [1,5] hydrogen shift |
| CSC[C@]12[C@@H]3[C@H]1C=C[C@@H]32 | 426 ± 3 | +312 ± 3 |  |
| C1=C[C@@H]2CSC[C@H]2C=C1 | 468 ± 3 | +77 ± 3 |  |
| C1=C[C@H]2C=C[C@H]1CSC2 | 482 ± 3 | +443 ± 3 |  |

From BrC[C@@]12C[C@H]1OCP2

| product | barrier (kJ/mol) | reaction energy (kJ/mol) | kind |
|---|---|---|---|
| BrC[C@H]1C[C@H]2OCP12 | 179 ± 2 | -217 ± 2 |  |

From CC(=O)CSCB(O)O

| product | barrier (kJ/mol) | reaction energy (kJ/mol) | kind |
|---|---|---|---|
| CC1(O)CSCB(O)O1 | 120 ± 3 | -20 ± 3 |  |
| C=C(C)O.OB(O)C=S | 192 ± 3 | +150 ± 3 |  |
| C/C(O)=C\SCB(O)O | 284 ± 3 | +38 ± 3 | [1,3] hydrogen shift |
| C=C(O)CSCB(O)O | 299 ± 3 | +55 ± 3 | [1,3] hydrogen shift |

From FCSC[SiH3]

| product | barrier (kJ/mol) | reaction energy (kJ/mol) | kind |
|---|---|---|---|
| C=[S+][CH2-].F[SiH3] | 164 ± 2 | +54 ± 2 |  |
| C[SiH2]SCF | 295 ± 2 | -110 ± 2 |  |
| C=S.FC[SiH3] | 332 ± 2 | +133 ± 2 |  |
| FCSC=[SiH2].[H][H] | 376 ± 1 | +223 ± 1 | loss of hydrogen |

From N/N=C1\CC(=O)SN1

| product | barrier (kJ/mol) | reaction energy (kJ/mol) | kind |
|---|---|---|---|
| NNC1=NSC(=O)C1 | 181 ± 2 | -34 ± 2 | [1,3] hydrogen shift |
| N/N=C(\C=C=O)NS | 264 ± 2 | +87 ± 2 |  |
| N=N[C@@]12C[C@]1(O)SN2 | 273 ± 2 | +231 ± 2 |  |
| N/N=c1\cc(O)s[nH]1 | 308 ± 2 | +55 ± 2 | [1,3] hydrogen shift |
| N/N=C1\CC2(O)SN12 | 388 ± 2 | +174 ± 2 |  |

From CC1=C(C(N)=S)OC1

| product | barrier (kJ/mol) | reaction energy (kJ/mol) | kind |
|---|---|---|---|
| C=C(C)C(=O)C(N)=S | 120 ± 2 | -89 ± 2 | ring opening |
| C=C1CO/C1=C(\N)S | 166 ± 2 | +69 ± 2 | [1,5] hydrogen shift |
| CC1=C(C(=N)S)OC1 | 170 ± 2 | +56 ± 2 | [1,3] hydrogen shift |
| C/C(CO)=C1\SC1=N | 253 ± 3 | +55 ± 2 |  |
| CC1=CO/C1=C(/N)S | 264 ± 2 | +99 ± 2 | [1,5] hydrogen shift |

From S=C=CC1COC1

| product | barrier (kJ/mol) | reaction energy (kJ/mol) | kind |
|---|---|---|---|
| S=C1OC[C@@H]2C[C@H]12 | 237 ± 9 | -139 ± 2 |  |
| SC#CC1COC1 | 242 ± 2 | +51 ± 2 |  |
| S=CC=C1COC1 | 270 ± 2 | -18 ± 2 | [1,3] hydrogen shift |
| C=CC=C=S.C=O | 273 ± 2 | +21 ± 2 | retro-[2+2] cycloaddition |
| C#CS.C1=COC1 | 274 ± 2 | +182 ± 2 |  |
| SC1=C[C@@H]2CO[C@H]12 | 292 ± 2 | +21 ± 2 |  |
| C=C(C=C=S)CO | 352 ± 2 | -64 ± 2 |  |
| S=[C-]C=C1C[OH+]C1 | 362 ± 2 | +350 ± 2 | hydrogen shift |

From C=C=C1CC1O.CC#CN(C)O

| product | barrier (kJ/mol) | reaction energy (kJ/mol) | kind |
|---|---|---|---|
| C=C=C1CC1O/C(C)=C/N(C)O | 175 ± 4 | -125 ± 4 | addition |

From CC(=O)C(=O)C(=O)F

| product | barrier (kJ/mol) | reaction energy (kJ/mol) | kind |
|---|---|---|---|
| CC(=O)C(=O)F.[C-]#[O+] | 152 ± 2 | -15 ± 2 | loss of carbon monoxide |
| CC(=O)O[C]F.[C-]#[O+] | 270 ± 2 | +191 ± 2 | loss of carbon monoxide |
| C=C1OC(O)(F)C1=O | 284 ± 2 | +95 ± 2 |  |